Isomers by computed energy, kcal/mol (electronic energies, gas phase; best shapes found; ±0.6 kcal/mol)

CC[C@H]1CCC[C@@H]1OS(=O)(=O)O  0
CCC1CC2CC1OS2(=O)(O)O  42
CC1C2CCCC2OS1(=O)(O)O  47

---

C=C1C#CP(C)OC1  0
C1OP2CC2C2=C1C2  4
CC1=POCC2=C1C2  4
C=C1CC1=C=[P+](C)[O-]  15
CP1#CC2=C(CO1)C2  55

---

NC1=C(O)OC2(CC2)C1=O  0
N=C1C(=O)C2(CC2)OC1O  16
N=C(C=O)C(=O)C1(O)CC1  19
N#CC(O)OC1([C]O)CC1  67

---

CC1=C[C@H](C(=O)Br)[C@H]2CN12  0
CC#CC(/C=N/C)C(=O)Br  20
CC#C[C@H](C(=O)Br)[C@H]1CN1  30
CC1=C=C([C@H]2CN2)[C@@H](Br)O1  65

---

C=C[C@H]1C(=S)CC[C@@H]1C  0
C=C[C@H]1C(S)=CC[C@@H]1C  2
C[C@H]1[C@H]2C(=S)[C@@H]1C[C@@H]2C  10
C[C@H]1C[C@@H]2C[C@@H]3[C@H]1[C@]23S  15
C=CCC(C)CC=C=S  24

---

CN1SC(F)(Cl)OC1=O  0
COC1=NSC(F)(Cl)O1  12
COC(F)(Cl)SN=C=O  13
COC1(F)N=[S+][C-](Cl)O1  39
COC1(Cl)N=[S+][C-](F)O1  50